Calculated reactions, lowest barriers found (gas phase, no zero-point energy; relative to separate molecules; products apart, ions in contact; closed-shell steps only; from a machine-learned potential)

Reactions of CSP1CCC(C)CC1
→ C.C=CC(C)CCP=S: barrier 77.4 ± 2.1 kcal/mol, ΔE = +34.5 ± 0.6 kcal/mol
→ CCC1CCP(SC)C1: barrier 109.3 ± 0.6 kcal/mol, ΔE = +2.2 ± 0.6 kcal/mol


Reactions of C#CC#CN.O=c1nn[nH][nH]1
→ C#CC(=C=N)C1(O)N=NNN1: barrier 29.5 ± 0.8 kcal/mol, ΔE = -10.2 ± 0.8 kcal/mol
→ NC1=C=C=CC2(N=NNN2)O1: barrier 44.4 ± 0.8 kcal/mol, ΔE = +15.6 ± 0.8 kcal/mol
→ NC1=C=C=COC12N=NNN2: barrier 49.7 ± 0.8 kcal/mol, ΔE = +23.5 ± 0.8 kcal/mol


Reactions of C=C1C(=O)[C@@]2(C)C[C@@H](N)[C@@H]1C2
→ CC1=CCC(C)(CC=N)C1=O: barrier 43.1 ± 0.8 kcal/mol, ΔE = +0.6 ± 0.8 kcal/mol
→ C[C@]12C[C@@H]3C(=C1O)CN[C@@H]3C2: barrier 48.0 ± 0.8 kcal/mol, ΔE = +21.7 ± 0.8 kcal/mol
→ C[C@@]12C[C@@H]3[C@H](CN[C@@H]3C1)C2=O: barrier 86.3 ± 0.8 kcal/mol, ΔE = +66.6 ± 0.8 kcal/mol
→ C=C1C(=O)C(C)(C)CC1C=N: barrier 96.2 ± 0.8 kcal/mol, ΔE = +7.1 ± 0.8 kcal/mol


Reactions of CC(C)=C1COC1=C=O
→ C=C(C)C1=C(C=O)OC1: barrier 30.3 ± 0.4 kcal/mol, ΔE = -12.5 ± 0.4 kcal/mol
→ C=C(C)C1=COC1.[C-]#[O+]: barrier 72.5 ± 0.5 kcal/mol, ΔE = -9.5 ± 0.4 kcal/mol


Reactions of C=C(N)C(C)C#N
→ CC(=N)C(C)C#N: barrier 65.3 ± 0.5 kcal/mol, ΔE = -3.1 ± 0.5 kcal/mol
→ C=C=N.CC=C=N: barrier 72.4 ± 0.5 kcal/mol, ΔE = +56.2 ± 0.5 kcal/mol
→ C=C(N)C1(C)C=N1: barrier 79.6 ± 2.1 kcal/mol, ΔE = +41.7 ± 0.5 kcal/mol
→ C=C1NC(=N)C1C: barrier 83.3 ± 0.5 kcal/mol, ΔE = +15.2 ± 0.5 kcal/mol
→ C=C=N.CCC#N: barrier 99.0 ± 0.5 kcal/mol, ΔE = +28.7 ± 0.5 kcal/mol
→ CC1C(=N)C=C1N: barrier 105.2 ± 0.6 kcal/mol, ΔE = +16.7 ± 0.5 kcal/mol


Reactions of CNC(O)/C=C\F
→ CN.O=C/C=C\F: barrier 43.2 ± 0.5 kcal/mol, ΔE = +11.8 ± 0.5 kcal/mol
→ C/N=C\C=C/F.O: barrier 49.6 ± 0.5 kcal/mol, ΔE = +9.8 ± 0.5 kcal/mol
→ C/N=C/C=C\F.O: barrier 49.9 ± 0.5 kcal/mol, ΔE = +7.8 ± 0.5 kcal/mol
→ C[NH+]1C(O)[CH-]C1F: barrier 58.3 ± 0.5 kcal/mol, ΔE = +46.6 ± 0.5 kcal/mol


Reactions of C=CC1(C)NOCO1
→ C/C=C(/C)NOC=O: barrier 43.0 ± 0.6 kcal/mol, ΔE = -14.7 ± 0.6 kcal/mol
→ C=CC(=O)NC.C=O: barrier 61.6 ± 0.7 kcal/mol, ΔE = -29.2 ± 0.6 kcal/mol
→ C=CC(C)=N.O=CO: barrier 64.2 ± 0.6 kcal/mol, ΔE = -39.6 ± 0.6 kcal/mol
→ C[C@@H]1N2OCO[C@@]12C: barrier 71.5 ± 0.6 kcal/mol, ΔE = +9.1 ± 0.6 kcal/mol


Reactions of CC(C)[CH+]F
→ C[CH+]CCF: barrier 18.0 ± 0.3 kcal/mol, ΔE = +1.7 ± 0.3 kcal/mol


Reactions of C[C@@H]1C[C@H](CF)CO1
→ C=C1COC(C)C1.F: barrier 65.3 ± 0.6 kcal/mol, ΔE = +12.8 ± 0.6 kcal/mol
→ C=CCC(CO)CF: barrier 68.4 ± 0.6 kcal/mol, ΔE = +13.5 ± 0.6 kcal/mol
→ C=C(CF)CC(C)O: barrier 82.9 ± 0.6 kcal/mol, ΔE = +9.2 ± 0.6 kcal/mol


Reactions of CC(=O)/[N+](C)=C/Cl
→ CC1=[N+](C)C(Cl)O1: barrier 30.1 ± 0.5 kcal/mol, ΔE = +9.2 ± 0.5 kcal/mol
→ C/N=C(\Cl)C(C)=[OH+]: barrier 59.3 ± 0.5 kcal/mol, ΔE = +11.9 ± 0.5 kcal/mol
→ [CH2-]/[N+](=C\Cl)C(C)=[OH+]: barrier 61.7 ± 2.1 kcal/mol, ΔE = +60.2 ± 2.1 kcal/mol
→ C[N+]#CC(C)=O.Cl: barrier 78.9 ± 0.6 kcal/mol, ΔE = +20.7 ± 0.5 kcal/mol


Reactions of SC1(C[SH+][BH2-]C2=NC2)CC1
→ C[N+]#C[BH2-]SCC1(S)CC1: barrier 20.8 ± 0.7 kcal/mol, ΔE = -34.8 ± 0.7 kcal/mol
→ CCC(=S)C[SH+][BH2-]C1=NC1: barrier 63.3 ± 0.7 kcal/mol, ΔE = -6.9 ± 0.7 kcal/mol


Reactions of CC(C)C=C=N.NNC(=O)Cl
→ CC(C)CC#N.[NH3+]/N=C(\[O-])Cl: barrier 20.2 ± 0.8 kcal/mol, ΔE = -8.8 ± 0.8 kcal/mol
→ CC(C)/C=C(\N)N(N)C(=O)Cl: barrier 34.8 ± 0.8 kcal/mol, ΔE = -22.1 ± 0.8 kcal/mol
→ CC(C)C=C=NC([O-])(Cl)[NH2+]N: barrier 43.4 ± 0.8 kcal/mol, ΔE = +12.6 ± 0.8 kcal/mol